Lowest calculated barriers found (gas phase, no zero-point energy; ±0.4 kcal/mol)

Reactant: C#CCC1=CC(CC=C)C1
Product: C#CCC(=C)/C=C/CC=C
Barrier: 36.1 kcal/mol
Reaction energy: -10.2 kcal/mol